Loss of ethane, calculated (electronic energies, gas phase; products apart; closed-shell steps only; machine-learned potential)

barrier, reaction energy in kJ/mol
CCC/C(O)=C/C(N)CC → CC.CCC/C(O)=C/C=N: 451 ± 3, 39 ± 3
CCC(O)(COC)OC → CC.COCC(=O)OC: 347 ± 2, 1 ± 2
CC[C@@H](C)[C@@](C)(CC)NC → CC.CCC(C)/C(C)=N\C: 412 ± 3, 54 ± 3
CCC(C)(C)CC(=O)CNC → C=C(C)CC(=O)CNC.CC: 468 ± 3, 90 ± 3
CCC(O)C(C)(C)OC → CC.COC(C)(C)C=O: 396 ± 2, 64 ± 2
CCC(C)CN(C)C → C/C=C/N(C)C.CC: 384 ± 9, 74 ± 2
CCCCC(P)CC → CC.CCCCC=P: 368 ± 2, 85 ± 2
CCC(/C=C(\O)Cl)[SiH2]O → CC.O=C(Cl)/C=C/[SiH2]O: 271 ± 3, 19 ± 3